Easiest reactions found, calculated (gas phase, electronic energies; products apart; closed-shell steps only; machine-learned potential)

From COC1=CC[C@H]2C[C@@H]12
  COC1=CCCC=C1   ΔE = -0.49 ± 0.01 eV, barrier 2.42 ± 0.01 eV
  C=C/C=C(\C=C)OC   ΔE = 0.27 ± 0.01 eV, barrier 2.43 ± 0.09 eV
  COC1=CCC=CC1   ΔE = -0.54 ± 0.01 eV, barrier 2.51 ± 0.01 eV
  COC1=CC=CCC1   ΔE = -0.57 ± 0.01 eV, barrier 3.00 ± 0.01 eV

---

From CC1(S)C=CCCC1
  C=C1C=CCCC1.S   ΔE = 0.79 ± 0.02 eV, barrier 2.42 ± 0.03 eV
  C[C@]12CCCC[C@H]1S2   ΔE = -0.10 ± 0.02 eV, barrier 2.56 ± 0.03 eV
  C=CCCCC(C)=S   ΔE = 0.82 ± 0.02 eV, barrier 3.31 ± 0.02 eV
  C.SC1=CC=CCC1   ΔE = 0.77 ± 0.02 eV, barrier 3.41 ± 0.02 eV

---

From CC#CC(C#CC)=CC
  C=CC(=C=CC)C#CC   ΔE = 0.13 ± 0.02 eV, barrier 2.17 ± 0.02 eV

---

From O=C1CCC=C[SiH2]1
  C1=C[SiH2]CC1.[C-]#[O+]   ΔE = -0.06 ± 0.02 eV, barrier 2.09 ± 0.02 eV
  OC1=[SiH]C=CCC1   ΔE = 1.23 ± 0.02 eV, barrier 2.74 ± 0.02 eV
  C=CCCC1=[SiH]O1   ΔE = 1.75 ± 0.02 eV, barrier 2.74 ± 0.02 eV
  C=C/C=C\[SiH2]C=O   ΔE = 1.02 ± 0.02 eV, barrier 2.84 ± 0.02 eV
  O[C@]12CC=C[C@H]1[SiH2]2   ΔE = 1.16 ± 0.02 eV, barrier 2.93 ± 0.02 eV
  C=CC1OC(=C)[SiH2]1   ΔE = 1.59 ± 0.02 eV, barrier 3.04 ± 0.02 eV
  CC/C=C\[SiH]=C=O   ΔE = 1.07 ± 0.02 eV, barrier 3.50 ± 0.02 eV

---

From N=C(NO)C(Cl)C=S
  N=C1NO[C@H](S)[C@H]1Cl   ΔE = -0.27 ± 0.02 eV, barrier 1.48 ± 0.02 eV
  N#CNO.S/C=C\Cl   ΔE = 0.92 ± 0.02 eV, barrier 2.06 ± 0.02 eV
  N=C1C(Cl)CSN1O   ΔE = -0.16 ± 0.02 eV, barrier 2.09 ± 0.09 eV
  N/C(=N/O)C(Cl)C=S   ΔE = -0.29 ± 0.02 eV, barrier 2.13 ± 0.02 eV
  N=C(NO)/C(Cl)=C\S   ΔE = -0.20 ± 0.02 eV, barrier 2.47 ± 0.02 eV

---

From CC1=CC[C@](C)(Cl)[C@]1(C)S
  CC1=CC=C(C)C1(C)S.Cl   ΔE = 0.57 ± 0.03 eV, barrier 2.17 ± 0.03 eV
  C.CC1=C(S)C(C)(Cl)C=C1   ΔE = 0.69 ± 0.03 eV, barrier 3.33 ± 0.09 eV
  C/C=C/CC(C)(Cl)C(C)=S   ΔE = 0.70 ± 0.03 eV, barrier 3.39 ± 0.03 eV